Computed reactions, easiest found (gas phase, no zero-point energy; products apart; closed-shell steps only; machine-learned potential, ±0.5 kcal/mol)

CCC(=O)C(F)N(C)C

| product | barrier (kcal/mol) | reaction energy (kcal/mol) | kind |
|---|---|---|---|
| C=NC.CC/C(O)=C\F | 62 | 34 |  |
| CC/C(O)=C(\F)N(C)C | 73 | 10 | [1,3] hydrogen shift |
| C/C=C(/O)C(F)N(C)C | 73 | 8 | [1,3] hydrogen shift |
| CC=C=O.CN(C)CF | 88 | 27 |  |

* * *

CC1=C(N)[SiH2]PC1

| product | barrier (kcal/mol) | reaction energy (kcal/mol) | kind |
|---|---|---|---|
| C=C(C)C1(N)[SiH2]P1 | 43 | 31 | [1,3] shift of a group |
| C[C@H]1CP2[SiH2][C@@]12N | 54 | 22 |  |
| C=C1CP[SiH2]C1=N.[H][H] | 69 | 40 | loss of hydrogen |
| C=C(C)/C(N)=[SiH]\P | 77 | 36 |  |
| CC1=CP[SiH2]C1=N.[H][H] | 92 | 33 | loss of hydrogen |

* * *

CCC1=C=NC(=N)CC1

| product | barrier (kcal/mol) | reaction energy (kcal/mol) | kind |
|---|---|---|---|
| C=C(C#N)CC.C=C=N | 34 | -4 | retro-[4+2] cycloaddition |

* * *

CCC1C=CC=N1

| product | barrier (kcal/mol) | reaction energy (kcal/mol) | kind |
|---|---|---|---|
| CCC1=NC=CC1 | 26 | -2 | [1,5] hydrogen shift |
| CCc1ccc[nH]1 | 33 | -15 | [1,5] hydrogen shift |
| CCC1C=CN=C1 | 42 | 4 | [1,5] shift of a group |
| CCn1cccc1 | 50 | -10 | [1,5] shift of a group |
| C1=CCN=C1.C=C | 54 | 28 | loss of ethylene |
| C1=CN=CC1.C=C | 57 | 29 | loss of ethylene |